Lowest calculated barriers found (gas phase, no zero-point energy; reactants and products apart; closed-shell steps only)

reaction, barrier, reaction energy (kcal/mol)
N=CPN.S=C1CC=NO1 -> NPC(N)Sc1ccno1 | 7 ± 1 | -28 ± 1
N=CPN.S=C1CC=NO1 -> NP/C=N\C1CC(=S)ON1 | 40 ± 1 | -7 ± 1
BN(CC)[C@]1(S)OC[C@H]1N -> BN(CC)C(=S)C(N)CO | 33 ± 1 | -17 ± 1
BN(CC)[C@]1(S)OC[C@H]1N -> [BH3-]/[N+](CC)=C(/S)C(N)C=O | 36 ± 1 | 9 ± 1
BN(CC)[C@]1(S)OC[C@H]1N -> BN(CC)C(=O)S.C=CN | 60 ± 1 | -8 ± 1
BN(CC)[C@]1(S)OC[C@H]1N -> BN([C]OCC=N)CC.S | 62 ± 1 | 48 ± 1
BN(CC)[C@]1(S)OC[C@H]1N -> BN(CC)C(S)OCC=N | 88 ± 1 | 1 ± 1
CC/C=C/C(N)C(C)=N -> CC/C=C/C(N)=C(/C)N | 84 ± 1 | -1 ± 1
CC/C=C/C(N)C(C)=N -> CCC[C@H]1N=C(C)[C@H]1N | 90 ± 1 | 7 ± 1
CC/C=C/C(N)C(C)=N -> C=CCC.CC(=N)C=N | 105 ± 1 | 19 ± 1
C/C=C/C(=O)CC#CC=S -> C/C=C/c1ccc(C=S)o1 | 55 ± 1 | -37 ± 1
C/C=C/C(=O)CC#CC=S -> C/C=C/C1C=C=C(C=S)O1 | 67 ± 1 | 44 ± 2
O=C=C[SiH3].[CH2-][S+](C)C -> [CH2-][S+](C)C([SiH3])C(C)=O | 39 ± 1 | -22 ± 1
O=C=C[SiH3].[CH2-][S+](C)C -> [CH2-][S+](C)C/C(O)=C/[SiH3] | 81 ± 1 | -17 ± 1
C=NC1OC=C(N)O1 -> NC(=O)C1CN=CO1 | 26 ± 1 | -46 ± 1
C=NC1OC=C(N)O1 -> NC1(C=O)CN=CO1 | 37 ± 1 | -27 ± 1